[1,3] shift of a group: 12 computed examples (gas phase, electronic energies; closed-shell steps only; machine-learned potential)

barrier, reaction energy in eV
CCC1(N)CC1=S | C=C1SC1(N)CC | 0.46 ± 0.02 | -0.70 ± 0.02
C=C/C=C(/C(=O)CC#N)[N+](=O)[O-] | C=CC=C=[N+]([O-])OC(=O)CC#N | 2.35 ± 0.04 | 1.45 ± 0.04
C[SiH2]CC(=O)OPCS | C=C(O[SiH2]C)OPCS | 1.60 ± 0.03 | 0.17 ± 0.03
COC1=NCCS1 | CN1CCSC1=O | 2.52 ± 0.02 | -0.87 ± 0.02
C=C=C(C)OC(C)C | C=C(C(C)=O)C(C)C | 2.83 ± 0.01 | -1.43 ± 0.01
O=C=C(Cl)C1(F)CC[SiH2]1 | O=C1[SiH2]CCC(F)=C1Cl | 1.50 ± 0.03 | -1.17 ± 0.03
C=NC(S)(CF)/C(F)=C/C | C=N/C(CF)=C(/F)C(C)S | 2.38 ± 0.09 | -0.16 ± 0.03
CN(C=O)OCOCF | CO/C=N/OCOCF | 3.48 ± 0.03 | 0.52 ± 0.03
CC(O)=C=C(Cl)C1(N)CO1 | C/C(O)=C1/OCC(N)=C1Cl | 1.68 ± 0.03 | -1.67 ± 0.03
CC/C(=N\N)N(C)C(C)Cl | CC[NH2+]/N=[C-]/N(C)C(C)Cl | 3.88 ± 0.03 | 2.03 ± 0.03
N/C(=C\P)OCCl | NC(=O)C(P)CCl | 2.85 ± 0.02 | -1.36 ± 0.02
C/C=C(/N)SCC | CCC(C)C(N)=S | 2.97 ± 0.09 | -0.77 ± 0.02